Calculated reactions (gas phase, electronic energies; relative to separate molecules; closed-shell steps only; ±0.6 kcal/mol)

# CCC(C)(Cl)/C=N/C
→ C=C(/C=N/C)CC.Cl: barrier 50 kcal/mol  (loss of hydrogen chloride)
→ C/C=C(C)/C=N/C.Cl: barrier 50 kcal/mol  (loss of hydrogen chloride)
→ C=N/C=C(\C)CC.Cl: barrier 59 kcal/mol  (loss of hydrogen chloride)
→ CCC(C)=C=NC.Cl: barrier 64 kcal/mol  (loss of hydrogen chloride)
→ C/C=C(/C)Cl.[CH]NC: barrier 78 kcal/mol


# CNSN(C)O.CSC1C=NO1
→ CNSN(C)O[C@@H]1NO[C@H]1SC: barrier 47 kcal/mol  (addition)


# N=C(F)C1=CCCS1
→ FC1=C2SCCC2N1: barrier 66 kcal/mol  (ring closure (ring of 4))
→ C/C=C\C(=S)C(=N)F: barrier 73 kcal/mol
→ C=CCC(=S)C(=N)F: barrier 80 kcal/mol